Loss of carbon dioxide: 5 computed examples (gas phase, no zero-point energy; products apart, ions in contact; closed-shell steps only)

(barrier, reaction energy; kJ/mol)
CC1(OC(=O)O)CO1 → CC1(O)CO1.O=C=O: 176 ± 1, -19 ± 1
C[NH+](C)COC(=O)CCC(=O)O → CCC(=O)OC[NH+](C)C.O=C=O: 353 ± 4, -15 ± 4
C=COCOC(=O)O → C=COCO.O=C=O: 244 ± 1, -10 ± 1
CC1OC(=O)OC1=O → CC1OC1=O.O=C=O: 204 ± 1, 102 ± 1
C=C=C=C(CC)ONC(=O)O → C=C=C=C(CC)ON.O=C=O: 175 ± 3, -7 ± 3